Calculated reactions (gas phase, electronic energies; relative to separate molecules; products apart, ions in contact; closed-shell steps only)

reactant: NC[C@:1]1([NH:2]O)[C@@H]2CC(=O)[C@@H:3]21
product: NC/[C:1](C1CC(=O)[CH2:3]1)=[N:2]\O
bonds: broken C1–C3, N2–H4; formed C3–H4
barrier: 262 ± 3 kJ/mol
reaction energy: -85 ± 3 kJ/mol

reactant: NC[C@@:1]1(NO)[C@H:2]2[CH2:3][C:4](=O)[C@@H:5]12
product: NC/[C:1](NO)=[CH:5]\[CH:2]=[CH:3]/[CH:4]=O
bonds: broken C1–C2, C3–H6, C4–C5; formed C4–H6
barrier: 341 ± 3 kJ/mol
reaction energy: -44 ± 3 kJ/mol

reactant: CO[C@:1]1([C@@H](C)F)[CH2:2][NH:3]1
product: CO/[C:1](C(C)F)=[N:3]/[CH3:2]
bonds: broken C1–C2, N3–H4; formed C2–H4
barrier: 274 ± 2 kJ/mol
reaction energy: -69 ± 2 kJ/mol

reactant: C[C@H](F)[C@:2]1([O:1]C)C[NH:3]1
product: CC(F)[C:2]1=[N:3]C1.C[OH:1]
bonds: broken O1–C2, N3–H4; formed O1–H4
barrier: 277 ± 2 kJ/mol
reaction energy: 112 ± 2 kJ/mol

reactant: C[C@H](F)[C@:3]1([O:2][CH3:1])C[NH:4]1
product: CC(F)[C:3](C[NH:4][CH3:1])=[O:2]
bonds: broken C1–O2, C3–N4; formed C1–N4
barrier: 292 ± 2 kJ/mol
reaction energy: -100 ± 2 kJ/mol

reactant: CO[C@@:1]1([C@H:2](C)F)C[NH:3]1
product: CO/[C:1](C[NH2:3])=[C:2](\C)F
bonds: broken C1–N3, C2–H4; formed N3–H4
barrier: 306 ± 9 kJ/mol
reaction energy: -26 ± 2 kJ/mol

reactant: C[C@H](F)[C@:3]1([O:2][CH3:1])C[NH:4]1
product: CC(F)[C-:3]1C[NH2+:4]1.[CH2:1]=[O:2]
bonds: broken C1–H5, O2–C3; formed N4–H5
barrier: 332 ± 2 kJ/mol
reaction energy: 246 ± 2 kJ/mol

reactant: C[C@H](F)[C@@:2]1([O:1]C)N[CH2:3]1
product: CC(F)[C:2]1=[CH:3]N1.C[OH:1]
bonds: broken O1–C2, C3–H4; formed O1–H4
barrier: 362 ± 2 kJ/mol
reaction energy: 250 ± 2 kJ/mol

reactant: NC[C:1](O)([F:2])[SH:3]
product: NC[C:1](O)=[S:3].[FH:2]
bonds: broken C1–F2, S3–H4; formed F2–H4
barrier: 156 ± 2 kJ/mol
reaction energy: 22 ± 2 kJ/mol

reactant: NC[C:1](S)([OH:2])[F:3]
product: NC[C:1](S)=[O:2].[FH:3]
bonds: broken C1–F3, O2–H4; formed F3–H4
barrier: 160 ± 2 kJ/mol
reaction energy: 13 ± 2 kJ/mol

reactant: NC[C:1](F)([OH:2])[SH:3]
product: NC[C:1](F)=[S:3].[OH2:2]
bonds: broken C1–O2, S3–H4; formed O2–H4
barrier: 175 ± 2 kJ/mol
reaction energy: 61 ± 2 kJ/mol

reactant: NC[C:1](F)([OH:2])[SH:3]
product: NC[C:1](F)=[O:2].[SH2:3]
bonds: broken C1–S3, O2–H4; formed S3–H4
barrier: 188 ± 2 kJ/mol
reaction energy: 10 ± 2 kJ/mol

reactant: N[CH2:1][C:2](O)(S)[F:3]
product: N/[CH:1]=[C:2](/O)S.[FH:3]
bonds: broken C1–H4, C2–F3; formed F3–H4
barrier: 232 ± 2 kJ/mol
reaction energy: 76 ± 2 kJ/mol

reactant: C#COC1=C[O:1][N:2]1F
product: C#CO/C(C=[O:1])=[N:2]\F
bonds: broken O1–N2
barrier: 39 ± 2 kJ/mol
reaction energy: -259 ± 2 kJ/mol

reactant: C#COC1=[CH:1]O[N:2]1[F:3]
product: C#COC1=[N:2]O[CH:1]1[F:3]
bonds: broken N2–F3; formed C1–F3
barrier: 165 ± 9 kJ/mol
reaction energy: -244 ± 2 kJ/mol

reactant: COC(=[CH2:1])[C:2]1(C)C(=[O:4])[CH2:3]1
product: COC1=[C:2](C)C(=[CH2:3])[O:4][CH2:1]1
bonds: broken C2–C3; formed C1–O4
barrier: 130 ± 9 kJ/mol
reaction energy: -99 ± 2 kJ/mol

reactant: COC(=[CH2:1])[C:2]1(C)C[C:3]1=O
product: COC1=[C:2](C)C[C:3](=O)[CH2:1]1
bonds: broken C2–C3; formed C1–C3
barrier: 163 ± 2 kJ/mol
reaction energy: -164 ± 2 kJ/mol

reactant: FC([CH:2]=[O:1])[C:3]1=C[CH2:4]1
product: F[C@@H]1[C@@H:2]([OH:1])[C:3]12C=[CH:4]2
bonds: broken C4–H5; formed O1–H5, C2–C3
barrier: 258 ± 2 kJ/mol
reaction energy: 111 ± 2 kJ/mol

reactant: O=[CH:1][CH:2](F)C1=C[CH2:3]1
product: F[CH:2]=C1C=[CH:3]1.O=[CH2:1]
bonds: broken C1–C2, C3–H4; formed C1–H4
barrier: 274 ± 2 kJ/mol
reaction energy: 148 ± 2 kJ/mol

reactant: O=[CH:1][CH:2](C1=CC1)[F:3]
product: O=[C:1]=[CH:2]C1=CC1.[FH:3]
bonds: broken C1–H4, C2–F3; formed F3–H4
barrier: 316 ± 2 kJ/mol
reaction energy: 13 ± 2 kJ/mol

reactant: Cl[C:1]12C[P:2]1[CH2:3][O:4]2
product: Cl[C:1](C[P:2]=[CH2:3])=[O:4]
bonds: broken C1–P2, C3–O4
barrier: 105 ± 2 kJ/mol
reaction energy: -116 ± 2 kJ/mol

reactant: C1O[C:2]2([Cl:1])[CH2:3][P:4]12
product: C1O[C:2]([CH2:3][Cl:1])=[P:4]1
bonds: broken Cl1–C2, C3–P4; formed Cl1–C3
barrier: 199 ± 9 kJ/mol
reaction energy: -24 ± 2 kJ/mol

reactant: C1O[C:2]2([Cl:1])[CH2:3][P:4]12
product: C1O[C:2](=[CH2:3])[P:4]1[Cl:1]
bonds: broken Cl1–C2, C3–P4; formed Cl1–P4
barrier: 199 ± 9 kJ/mol
reaction energy: -83 ± 2 kJ/mol

reactant: Cl[C:1]12C[P:2]1[CH2:3][O:4]2
product: Cl[C:1]1=[P:2]C1.[CH2:3]=[O:4]
bonds: broken C1–O4, P2–C3
barrier: 241 ± 9 kJ/mol
reaction energy: 104 ± 2 kJ/mol

reactant: COC=[C:1]=[C:2]1CC2[BH-](CO1)[OH+:3]2
product: CO/C=[CH:1]/[C:2]12CC3[BH-](CO1)[O+:3]32
bonds: broken O3–H4; formed C1–H4, C2–O3
barrier: 98 ± 3 kJ/mol
reaction energy: -69 ± 3 kJ/mol

reactant: COC=C=C1C[CH:1]2[OH+:2][BH-:3]2CO1
product: COC=C=C1C[CH2:1][B:3]([OH:2])CO1
bonds: broken C1–O2, B3–H4; formed C1–H4
barrier: 129 ± 3 kJ/mol
reaction energy: -222 ± 3 kJ/mol

reactant: C(=[CH:3][O:2][CH3:1])=[C:4]1CC2[OH+][BH-]2CO1
product: C(#[CH:3])[CH:4]1CC2[OH+][BH-]2CO1.[CH2:1]=[O:2]
bonds: broken C1–H5, O2–C3; formed C4–H5
barrier: 231 ± 3 kJ/mol
reaction energy: 57 ± 3 kJ/mol

reactant: C([O:2][CH3:1])=[C:3]=C1CC2[OH+][BH-]2CO1
product: C(=[O:2])/[C:3](=C1\CC2[OH+][BH-]2CO1)[CH3:1]
bonds: broken C1–O2; formed C1–C3
barrier: 269 ± 3 kJ/mol
reaction energy: -159 ± 3 kJ/mol

reactant: CC[N:3]([CH2:2]C(CN)=[CH2:1])[CH3:4]
product: CC[N:3]=[CH2:4].NCC([CH3:1])=[CH2:2]
bonds: broken C2–N3, C4–H5; formed C1–H5
barrier: 242 ± 3 kJ/mol
reaction energy: 54 ± 3 kJ/mol

reactant: CCN(C[C:2](CN)=[CH2:1])[CH3:3]
product: CCN1C[C:2](CN)([CH3:1])[CH2:3]1
bonds: broken C3–H4; formed C1–H4, C2–C3
barrier: 401 ± 3 kJ/mol
reaction energy: -4 ± 3 kJ/mol

reactant: CCN(C[C:2](CN)=[CH2:1])[CH3:3]
product: CCN1C[CH:2](CN)[CH2:1][CH2:3]1
bonds: broken C3–H4; formed C1–C3, C2–H4
barrier: 439 ± 3 kJ/mol
reaction energy: -72 ± 3 kJ/mol

reactant: C=[C:1](CN(C)CC)[CH2:2][NH2:3]
product: C=[CH:1]CN(C)CC.[CH2:2]=[NH:3]
bonds: broken C1–C2, N3–H4; formed C1–H4
barrier: 446 ± 3 kJ/mol
reaction energy: 102 ± 3 kJ/mol

reactant: N#C[CH:1](/C=C/[O-])[OH:2]
product: N#C/[C-:1]=C/C=O.[OH2:2]
bonds: broken C1–H3, C1–O2; formed H3–O2
barrier: 114 ± 2 kJ/mol
reaction energy: 29 ± 2 kJ/mol

reactant: C=C1O[C:1]C2=C[CH:2]2N1C
product: C=C1O[C@@H:1]2C3=C[C@:2]32N1C
bonds: broken C2–H3; formed C1–C2, C1–H3
barrier: 85 ± 3 kJ/mol
reaction energy: -157 ± 3 kJ/mol

reactant: C=C1O[C:1]C2=[CH:2]C2N1C
product: C=C1O[C@H:1]2C3=[C:2]2[C@@H]3N1C
bonds: broken C2–H3; formed C1–C2, C1–H3
barrier: 155 ± 3 kJ/mol
reaction energy: -60 ± 3 kJ/mol

reactant: CN1C2C(=[CH:4]2)[C][O:3][C:2]1=[CH2:1]
product: CN1[C@@H]2C(=C=[O:3])[C@@H:4]2[CH2:1][C:2]1
bonds: broken C2–O3; formed C1–C4
barrier: 164 ± 3 kJ/mol
reaction energy: -214 ± 3 kJ/mol

reactant: C1S[P:1]2C[SiH:2]12.COC1(F)C[NH:3]1
product: CO[C@]1(F)C[N:3]1[Si@@H:2]1CS[PH:1]C1
bonds: broken P1–Si2, N3–H4; formed P1–H4, Si2–N3
barrier: 2 ± 3 kJ/mol
reaction energy: -211 ± 3 kJ/mol